Isomers by computed energy, kcal/mol (electronic energies, gas phase; best shapes found; from a machine-learned potential, ±0.6 kcal/mol)

| isomer | energy |
|---|---|
| [C-]#CCC(C)(N)O | 0.0 |
| C#CCC(C)(N)[O-] | 0.4 |
| CC1(N)C[C-]=CO1 | 5.0 |
| [CH-]=C=CC(C)(N)O | 6.8 |
| [CH-]=C1CC(C)(N)O1 | 20.5 |
| C#CCC([CH2-])(N)O | 28.6 |

---

| isomer | energy |
|---|---|
| CC(=O)OCCBr | 0.0 |
| CC(=O)C(Br)CO | 10.5 |
| C=C(O)C(Br)CO | 23.5 |
| C[C@]1(O)OC[C@@H]1Br | 24.7 |

---

| isomer | energy |
|---|---|
| CC1SC(=S)CC/C1=C/Cl | 0.0 |
| C/C=C1\CCC(=S)SC1Cl | 0.3 |
| C/C=C1\CC=C(S)SC1Cl | 5.6 |
| C=C1S[C@H](C)C(=C)[C@@H](Cl)S1 | 10.0 |
| C/C=C(\CCC=S)C(=S)Cl | 19.5 |
| C/C=C(\CC=C=S)C(S)Cl | 29.9 |

---

| isomer | energy |
|---|---|
| CC[C@H](N)[C@@H](F)OBCF | 0.0 |
| BO[C@H](F)[C@H](F)[C@@H](N)CC | 6.4 |
| B[C@H](F)O[C@@H](N)[C@H](F)CC | 47.4 |
| B[C@H](F)O[C@H](F)[C@@H](N)CC | 48.3 |

---

| isomer | energy |
|---|---|
| CCCSSC(C)=O | 0.0 |
| C[C@H]1CSS[C@]1(C)O | 1.6 |
| CC(=O)C(C)(C)SS | 3.2 |
| CC(=O)C(C)CSS | 4.8 |
| C/C(O)=C(\C)CSS | 14.4 |
| C=C(O)C(C)CSS | 17.7 |

---

| isomer | energy |
|---|---|
| CC#CC1=NCCC1C | 0.0 |
| CC#CC(=C\C)/N=C/C | 13.2 |
| C=CN/C(C#CC)=C/C | 19.9 |